Computed reactant, transition state and product (gas phase, electronic energies; ±0.6 kcal/mol)

C#CN/C(C)=C(\O)CC → C=C=[NH+]/C(C)=C(\[O-])CC ([1,6] hydrogen shift)

20
reactant, positions in Å
C 0.72 -3.29 0.94
C 0.73 -2.16 1.38
N 0.77 -0.88 1.76
C 0.27 0.20 0.98
C -0.48 1.20 1.79
C 0.48 0.24 -0.35
O 1.21 -0.69 -1.03
C -0.05 1.28 -1.29
C -1.11 0.71 -2.23
H 0.64 -4.29 0.61
H 1.08 -0.68 2.69
H 0.13 1.54 2.63
H -0.76 2.08 1.22
H -1.39 0.77 2.21
H 1.34 -1.48 -0.50
H 0.79 1.64 -1.88
H -0.45 2.13 -0.74
H -0.72 -0.14 -2.78
H -1.99 0.38 -1.67
H -1.43 1.47 -2.95

20
transition state, 25.7 kcal/mol above the reactant
C 0.67 -2.73 0.42
C 0.74 -1.96 1.45
N 0.90 -0.72 1.84
C 0.38 0.33 1.06
C -0.36 1.38 1.82
C 0.55 0.22 -0.31
O 1.33 -0.66 -0.86
C -0.18 1.13 -1.27
C -1.11 0.32 -2.17
H 0.11 -3.63 0.25
H 1.40 -0.52 2.69
H 0.18 1.61 2.75
H -0.44 2.31 1.26
H -1.37 1.07 2.10
H 1.16 -1.95 -0.41
H 0.57 1.63 -1.88
H -0.75 1.89 -0.74
H -0.54 -0.44 -2.71
H -1.88 -0.19 -1.59
H -1.60 0.96 -2.90

20
product, 11.5 kcal/mol relative to the reactant
C 1.79 -3.00 0.98
C 0.90 -2.06 1.23
N 0.86 -0.77 1.53
C 0.36 0.29 0.85
C 0.18 1.57 1.60
C -0.23 0.00 -0.42
O -0.16 -1.14 -0.88
C -0.97 1.11 -1.14
C -1.58 0.64 -2.44
H 1.49 -4.04 0.94
H 1.11 -0.57 2.49
H 0.84 1.61 2.47
H 0.42 2.43 0.97
H -0.85 1.71 1.95
H 2.82 -2.75 0.75
H -0.27 1.93 -1.31
H -1.73 1.51 -0.47
H -0.82 0.26 -3.11
H -2.29 -0.16 -2.27
H -2.10 1.46 -2.94

Bond lengths, start to saddle to product (Å; atoms in order): O7–H15 0.96, 1.38, 3.76; C1–H15 2.39, 1.24, 1.09